Addition: 10 computed examples (electronic energies, gas phase; relative to separate molecules; closed-shell steps only; machine-learned potential, ±0.8 kcal/mol)

barrier, reaction energy in kcal/mol
- C=C(S)NO.N#CC1CN1 → C=C(NO)SC(=N)C1CN1: 48, -11
- C#CC(=N)Br.NC1=CBCC1 → C=C=C(Br)NB1C=C(N)CC1: 37, -53
- C/C(O)=N\N.NC1=CC(F)N1 → C[C@@H](O)N(N)[C@@H]1C(=N)N[C@H]1F: 51, -19
- C=CCNCl.N=c1cc[nH]s1 → C[C@@H](CNCl)[C@H]1C=NSC1=N: 31, -29
- C/C(C=O)=C/N.CC1CN=C1Br → C=C(C=O)[C@@H](N)[C@]1(Br)NC[C@H]1C: 34, -12
- C=CSC(N)=S.SC1CN1CCl → C=CS[C@@](N)(S)S[C@H]1CN1CCl: 35, -1
- BC(=C)CCC.CB1CCOC1 → B[C@@H](CCC)C[C@@H]1COCB1C: 69, -16
- BC(=C=S)NC.N#CCC=N → B/C(=N/C)C(=S)C(N)CC#N: 35, -16
- CNC1=CSC1.SSC1=NNC1 → C/N=C1/CS[C@@H]1[C@@]1(SS)CNN1: 28, -26
- CNC=C=NN.N/C=N\CPN → C/N=C\C(=N/N)C(N)NCPN: 29, -27